Retro-[2+2] cycloaddition, calculated barrier (electronic energies, gas phase; closed-shell steps only; from a machine-learned potential)

barrier in eV
CO[C@@]1(C)O[C@H](O[SiH3])O1 → COC(C)=O.O=CO[SiH3]: 1.12 ± 0.03
C=C1OC(=N)C1C → C=C=O.CC=C=N: 2.08 ± 0.02
CCN1CC(N)N1CO → C=NCC.N/C=N/CO: 2.11 ± 0.09
CNC#C[C@]1(C)CO[C@H]1C → C/C=C(\C)C#CNC.C=O: 2.73 ± 0.03
Fc1ccc(CSSCC2CCC2)cc1 → C=C.C=CCSSCc1ccc(F)cc1: 2.96 ± 0.10
CCC(C)(C)C1=CSC1N → C#CC(C)(C)CC.NC=S: 3.13 ± 0.03